[R]c1ccccn1 with formaldehyde oxide ([3+2] cycloaddition): calculated barriers against R (gas phase, no zero-point energy; relative to separate molecules; lowest routes found)

R = bromo: Brc1ccccn1.C=[O+][O-] → BrC1=C[C@@H]2OOC[C@@H]2C=N1

| R | barrier (kcal/mol) | reaction energy (kcal/mol) |
|---|---|---|
| 4-nitrophenyl | 6.1 ± 1.3 | -32.3 ± 1.3 |
| mercapto | 6.4 ± 0.7 | -31.4 ± 0.7 |
| H | 6.6 ± 0.7 | -32.1 ± 0.6 |
| dimethylphosphino | 6.9 ± 0.8 | -33.1 ± 0.8 |
| bromo | 7.1 ± 0.7 | -30.7 ± 0.7 |